Computed reactant, transition state and product (gas phase, electronic energies; machine-learned potential, ±0.7 kcal/mol)

C=C(N1CCONO1)[SiH](C)C → C/C(=N/CCON=O)[SiH](C)C

Start (Å)
C 1.00 1.69 0.74
C 0.33 0.56 0.44
N 0.68 -0.66 1.04
C 0.44 -1.94 0.37
C 1.70 -2.33 -0.41
O 2.36 -1.13 -0.76
N 2.97 -0.62 0.42
O 2.01 -0.72 1.51
Si -1.21 0.65 -0.63
C -1.49 2.41 -1.16
C -2.67 0.01 0.34
H 0.68 2.63 0.32
H 1.83 1.70 1.44
H 0.19 -2.69 1.12
H -0.41 -1.82 -0.30
H 1.46 -2.83 -1.34
H 2.36 -2.96 0.19
H 2.95 0.38 0.19
H -1.02 -0.20 -1.83
H -1.62 3.06 -0.30
H -0.66 2.79 -1.75
H -2.39 2.47 -1.77
H -2.85 0.66 1.20
H -3.57 0.01 -0.27
H -2.51 -1.00 0.71

Saddle point (Å), 12.8 kcal/mol above the start
C 0.95 1.51 1.10
C 0.21 0.37 0.79
N 0.51 -0.75 1.47
C 0.34 -1.98 0.70
C 1.38 -2.08 -0.44
O 1.89 -0.80 -0.86
N 2.71 -0.20 0.19
O 2.61 -0.82 1.25
Si -1.04 0.46 -0.64
C -0.94 2.15 -1.44
C -2.74 0.19 0.08
H 0.74 2.46 0.64
H 1.59 1.49 1.98
H 0.47 -2.83 1.37
H -0.68 -2.02 0.30
H 0.92 -2.46 -1.34
H 2.21 -2.72 -0.15
H 2.24 0.83 0.27
H -0.78 -0.57 -1.67
H -1.17 2.94 -0.72
H 0.05 2.33 -1.85
H -1.66 2.21 -2.25
H -2.96 0.95 0.83
H -3.50 0.24 -0.69
H -2.81 -0.79 0.57

Product (Å), -48.9 kcal/mol from the start
C 0.57 1.63 1.48
C 0.16 0.39 0.73
N 0.56 -0.73 1.22
C 0.23 -1.97 0.55
C 1.49 -2.63 0.05
O 2.04 -1.85 -1.03
N 3.20 -1.08 -0.74
O 3.65 -1.20 0.33
Si -0.95 0.66 -0.80
C -0.68 2.40 -1.42
C -2.72 0.41 -0.28
H -0.31 2.20 1.78
H 1.14 1.35 2.36
H -0.22 -2.64 1.29
H -0.48 -1.86 -0.28
H 1.29 -3.60 -0.38
H 2.22 -2.72 0.85
H 1.17 2.28 0.85
H -0.61 -0.29 -1.88
H -0.94 3.14 -0.67
H 0.35 2.56 -1.72
H -1.31 2.58 -2.30
H -2.99 1.10 0.52
H -3.41 0.57 -1.11
H -2.89 -0.60 0.10

Changing bonds at start, saddle and product (Å; atoms numbered as listed): N3-O8 1.41, 2.12, 3.24; N7-H18 1.02, 1.14, 4.24; C1-H18 2.41, 1.68, 1.09


CC#CC#CC#CC(C)=O → C=C(O)C#CC#CC#CC ([1,3] hydrogen shift)

Start (Å)
C 3.05 1.99 3.97
C 2.17 1.47 2.94
C 1.42 1.04 2.08
C 0.58 0.56 1.12
C -0.17 0.13 0.27
C -1.02 -0.34 -0.69
C -1.79 -0.75 -1.53
C -2.67 -1.26 -2.57
C -2.00 -1.93 -3.73
O -3.88 -1.14 -2.47
H 2.53 2.04 4.93
H 3.92 1.35 4.09
H 3.39 2.99 3.71
H -2.75 -2.24 -4.46
H -1.44 -2.79 -3.37
H -1.28 -1.24 -4.19

Saddle point (Å), 69.5 kcal/mol above the start
C 3.14 2.14 3.73
C 2.05 1.70 2.87
C 1.17 1.31 2.13
C 0.25 0.82 1.26
C -0.51 0.34 0.44
C -1.26 -0.24 -0.53
C -1.86 -0.81 -1.42
C -2.37 -1.50 -2.54
C -1.65 -2.09 -3.62
O -3.64 -1.66 -2.74
H 2.81 2.24 4.76
H 3.96 1.43 3.70
H 3.52 3.11 3.39
H -3.13 -2.03 -3.86
H -1.73 -3.17 -3.59
H -0.67 -1.72 -3.90

Product (Å), +10.0 kcal/mol from the start
C 2.71 2.56 3.95
C 1.95 1.87 2.93
C 1.31 1.30 2.07
C 0.60 0.66 1.10
C -0.03 0.08 0.23
C -0.73 -0.55 -0.75
C -1.35 -1.11 -1.64
C -2.06 -1.77 -2.68
C -1.45 -2.33 -3.73
O -3.41 -1.74 -2.49
H 2.14 2.64 4.87
H 3.64 2.03 4.16
H 2.97 3.57 3.62
H -3.83 -2.19 -3.23
H -2.01 -2.82 -4.51
H -0.37 -2.31 -3.80

Bond lengths, start to saddle to product (Å; atoms in order): C9-H14 1.09, 1.50, 2.44; O10-H14 2.53, 1.28, 0.96


CO[C@H]1C=C[C@H](N)[C@@H]1C → C=O.C[C@@H]1C=CC[C@@H]1N (loss of formaldehyde)

Start (Å)
C 1.79 -1.87 0.26
O 2.12 -0.71 -0.47
C 1.03 0.17 -0.75
C -0.04 -0.48 -1.58
C -1.16 -0.68 -0.88
C -1.03 -0.19 0.55
N -2.18 0.52 1.10
C 0.26 0.67 0.50
C -0.04 2.15 0.34
H 1.00 -2.45 -0.23
H 2.69 -2.47 0.31
H 1.46 -1.64 1.27
H 1.51 1.00 -1.26
H 0.12 -0.77 -2.61
H -2.06 -1.15 -1.25
H -0.87 -1.05 1.20
H -2.95 -0.12 1.23
H -2.50 1.24 0.46
H 0.86 0.52 1.39
H -0.60 2.34 -0.58
H -0.62 2.53 1.18
H 0.89 2.72 0.28

Saddle point (Å), 47.6 kcal/mol above the start
C 1.59 -1.93 0.19
O 2.18 -0.92 -0.36
C 0.90 0.49 -0.86
C 0.05 -0.31 -1.59
C -0.71 -1.04 -0.66
C -0.90 -0.18 0.59
N -2.19 0.51 0.63
C 0.31 0.80 0.50
C -0.04 2.28 0.65
H 0.31 -1.86 -0.17
H 1.79 -2.92 -0.24
H 1.47 -1.93 1.28
H 1.66 1.13 -1.29
H 0.21 -0.60 -2.62
H -1.47 -1.76 -0.94
H -0.84 -0.78 1.50
H -2.93 -0.15 0.77
H -2.37 0.97 -0.26
H 1.03 0.54 1.27
H -0.70 2.61 -0.15
H -0.53 2.47 1.60
H 0.87 2.87 0.60

Product (Å), +7.1 kcal/mol from the start
C 2.83 -1.53 -0.22
O 3.54 -0.71 0.29
C 0.45 0.41 -0.93
C -0.17 -0.68 -1.39
C -1.03 -1.30 -0.32
C -1.20 -0.14 0.70
N -2.37 0.69 0.44
C 0.10 0.68 0.52
C 0.01 2.15 0.89
H -0.53 -2.16 0.13
H 2.96 -1.84 -1.27
H 2.01 -2.02 0.34
H 1.15 1.02 -1.49
H -0.06 -1.09 -2.39
H -2.00 -1.66 -0.69
H -1.29 -0.52 1.71
H -3.21 0.13 0.52
H -2.34 1.04 -0.51
H 0.88 0.22 1.14
H -0.70 2.68 0.26
H -0.31 2.27 1.92
H 0.98 2.62 0.78

Bond lengths, start to saddle to product (Å; atoms in order): C1-H10 1.09, 1.32, 3.43; O2-C3 1.43, 1.98, 3.51; C5-H10 2.87, 1.40, 1.10